Computed reactions and barriers (gas phase, no zero-point energy; reactants and products apart; closed-shell steps only)

C[N+:2](C)=C[OH:1]>>C[NH+:2](C)C=[O:1]
broken O1–H3; formed N2–H3
activation energy 61.6 ± 0.4 kcal/mol   ΔE 16.2 ± 0.3 kcal/mol


CNC1[CH:1]=[C:2]1N.N1=[CH:3]P[CH2:4]1>>CN[C@@H]1[C@@H:1]([C@@H:3]2N=[CH:4]P2)[C@@H:2]1N
broken C4–H5; formed C1–C3, C2–H5
activation energy 22.1 ± 0.7 kcal/mol   ΔE -44.1 ± 0.7 kcal/mol

C1P[CH:3]=[N:4]1.CNC1C([NH2:2])=[CH:1]1>>CN[C@H]1C(=[NH:2])[C@@H:1]1[C@H:3]1PC[NH:4]1
broken N2–H5; formed C1–C3, H5–N4
activation energy 27.5 ± 0.8 kcal/mol   ΔE -30.0 ± 0.7 kcal/mol

C1P[CH:3]=[N:4]1.CN[CH:1]1C(N)=[CH:2]1>>CN[C:1]1=C(N)[CH:2]1[N:4]1CP[CH2:3]1
broken C1–H5; formed C2–N4, H5–C3
activation energy 30.7 ± 0.8 kcal/mol   ΔE -18.6 ± 0.7 kcal/mol

C1N=[CH:2][PH:3]1.C[NH:1]C1C=C1N>>C[N:1](C1C=C1N)[PH:3]CN=[CH2:2]
broken N1–H4, C2–P3; formed N1–P3, H4–C2
activation energy 31.9 ± 0.7 kcal/mol   ΔE -27.1 ± 0.7 kcal/mol

C1P[CH:2]=[N:3]1.C[NH:1]C1C=C1N>>C[N:1]([C@@H]1C=C1N)[C@@H:2]1PC[NH:3]1
broken N1–H4; formed N1–C2, H4–N3
activation energy 38.6 ± 0.7 kcal/mol   ΔE -19.5 ± 0.7 kcal/mol


CC1=[C:2](Cl)[CH:3]1[Cl:4].C[SiH2:1]C(F)Cl>>CC1=[CH:3][CH:2]1Cl.C[Si@H:1]([C@H](F)Cl)[Cl:4]
broken Si1–H5, C3–Cl4; formed Si1–Cl4, H5–C2
activation energy 29.8 ± 0.8 kcal/mol   ΔE -40.2 ± 0.8 kcal/mol

C[C:2]1=[C:3](Cl)C1Cl.C[SiH2:1]C(F)Cl>>C[Si@@H:1]([C@H](F)Cl)[C@:2]1(C)[C@@H](Cl)[C@H:3]1Cl
broken Si1–H4; formed Si1–C2, H4–C3
activation energy 47.4 ± 0.8 kcal/mol   ΔE -47.1 ± 0.8 kcal/mol

C[C:3]1=[C:4](Cl)C1Cl.C[SiH2][CH:1](Cl)[F:2]>>C[SiH2][C@@H:1](Cl)[C@@:4]1(Cl)[C@H](Cl)[C@@:3]1(C)[F:2]
broken C1–F2; formed C1–C4, F2–C3
activation energy 65.1 ± 0.8 kcal/mol   ΔE -43.7 ± 0.8 kcal/mol


c1c[cH:2][c:1](CSCc2c[cH:4]nc[cH:3]2)s1>>C1=C[C@H:2]2[C@@:1]3(CSCC4=C[C@@H:4]3N=C[C@H:3]42)S1
formed C1–C4, C2–C3
activation energy 64.8 ± 1.0 kcal/mol   ΔE 45.5 ± 1.0 kcal/mol

c1csc(CS[CH2:1][c:2]2ccnc[cH:3]2)c1>>C1=C[C@H:2]2[C@@H:1](SCc3cccs3)[C@H:3]2C=N1
broken C1–H4; formed C1–C3, C2–H4
activation energy 86.5 ± 2.2 kcal/mol   ΔE 37.4 ± 1.0 kcal/mol

c1csc(CSCc2ccn[cH:2][cH:1]2)c1>>C1=C(CSCc2cccs2)[CH2:1][C:2]#[N+][CH-]1
broken C2–H3; formed C1–H3
activation energy 100.1 ± 1.0 kcal/mol   ΔE 83.3 ± 2.2 kcal/mol